Loss of methane, calculated (gas phase, electronic energies; products apart; closed-shell steps only; ±2 kJ/mol)

barrier, reaction energy in kJ/mol
CSC(=O)/C(O)=C/C(C)O>>C.CSC(=O)C(=O)/C=C\O  278  +19
[BH3-]N(C)C#[NH+]>>BN=C=N.C  296  -100
CC/C(CF)=N\C>>C.C=NC(=C)CF  345  +88
CCN[Si](C)(C)/C=N/C>>C.C=N/C=[Si](/C)NCC  391  +186
CCSC(OC)OC>>C.CCSC(=O)OC  412  -104
CCC(CC)=C(C)S>>C.CCC(=C=S)CC  418  +88